Loss of hydrogen bromide, calculated (gas phase, no zero-point energy; products apart; closed-shell steps only; machine-learned potential, ±0.6 kcal/mol)

reaction energy in kcal/mol
BrC1CCSN1 → Br.C1=NSCC1: 9.7
C/C(S)=C(\Cl)CBr → Br.C=C(Cl)C(C)=S: 18.0
C=CS[C@@H]1C[C@@H](Br)N1 → Br.C=CSC1CC=N1: 20.0
CC[C@@](C)(Cl)[C@@](C)(O)Br → Br.CCC(C)(Cl)C(C)=O: 9.4
CO[C@@]1([C@@H](O)Br)S[C@H]1C → Br.CO[C@@]1(C=O)S[C@H]1C: 13.7
C=CN(C)C#CC(C)Br → Br.C=CC#CN(C)C=C: 19.8
CC(Br)(CCCO)OC=S → Br.C=C(CCCO)OC=S: 21.1
C=N[SiH2]CC(C)(C)Br → Br.C=N[SiH2]C=C(C)C: 20.7
C#C[C@@](C)(SC)[C@@H](P)Br → Br.C#CC(C)(C=P)SC: 17.8
COC(=S)C(=O)Br → Br.O=C1COC1=S: 22.9
C[C@@H]1C[C@@]1(Br)CO → Br.CC1C=C1CO: 45.9
C[Si](C)(Br)C(=O)CN → Br.C=[Si](C)C(=O)CN: 80.4